Computed reactions, easiest found (gas phase, no zero-point energy; products apart; closed-shell steps only)

product, barrier, reaction energy (kJ/mol)

# C=C(/C=C(Cl)\C(S)=C/O)CC
CC/C(C)=C/C(Cl)=C(/[S-])C=[OH+]	158 ± 4	98 ± 9  ([1,6] hydrogen shift)

# C=COCC(C)OC(=O)S
C=COCC(C)OC(O)=S	146 ± 3	34 ± 3  ([1,3] hydrogen shift)
C=COCC(C)O.O=C=S	167 ± 3	-6 ± 3
C=CCOC=C.O=C(O)S	216 ± 3	82 ± 3
C=CO/C=C\C.O=C(O)S	218 ± 3	68 ± 3
C=CO/C=C/C.O=C(O)S	275 ± 3	71 ± 3

# COC[C@H](C)[C@@H](N)O
COCC(C)C=O.N	169 ± 2	50 ± 2  (loss of ammonia)
COCC(C)C=N.O	228 ± 2	60 ± 2  (loss of water)
CCCOC.NC=O	346 ± 2	8 ± 2

# CCC(C=C=O)OCO
C=O.CC/C=C\C(=O)O	163 ± 2	-30 ± 2  (loss of formaldehyde)
CCC1CC(=O)OCO1	187 ± 2	-123 ± 2
CC/C=C/C=O.O=CO	192 ± 2	-52 ± 2  (loss of formic acid)
C=O.CCC(O)C=C=O	202 ± 2	70 ± 2  (loss of formaldehyde)
C[C@H]1[C@H](C=O)[C@@H]1OCO	267 ± 2	26 ± 2
C=C.O=C/C=C\OCO	293 ± 2	99 ± 2  (loss of ethylene)
O=C1CCC(OCO)C1	296 ± 2	-87 ± 2
C[C@H]1C(=O)C[C@@H]1OCO	323 ± 2	-4 ± 2

# COC1=C(C#N)CCCN1
C[OH+]C1=NCCC[C-]1C#N	245 ± 3	222 ± 3  ([1,3] hydrogen shift)
C=C.C=C(C#N)C(=N)OC	256 ± 3	143 ± 3  (retro-[4+2] cycloaddition)
CC/C=C(/C#N)C(=N)OC	362 ± 9	31 ± 3
CO[C@]12NC[C@H]1C[C@H]2C#N	365 ± 3	136 ± 3
C=CC/C(C#N)=C(\N)OC	373 ± 3	63 ± 3
C=O.N#CC1=CNCCC1	376 ± 9	63 ± 3  (loss of formaldehyde)
CO/C1=N/C#CCCCN1	432 ± 3	177 ± 3  ([1,3] shift of a group)

# CC(=S)C1N=N1
CC1=CS1.N#N	86 ± 2	-92 ± 2  (loss of nitrogen)
C=C(S)C1N=N1	253 ± 2	28 ± 2  ([1,3] hydrogen shift)
C[C@]12SN3[C@H]1N32	261 ± 3	203 ± 2
C=C([S-])C1N=[NH+]1	272 ± 2	225 ± 9  ([1,4] hydrogen shift)